Computed reactions and their energies (electronic energies, gas phase; products apart; ±2 kJ/mol)

# S=C=C(CBr)C1NS1

| product | reaction energy (kJ/mol) | kind |
|---|---|---|
| S=c1s[nH]cc1CBr | -185 | [1,3] shift of a group |
| [S+]#C/C(=C\N[S-])CBr | -14 | ring opening |
| S=c1[nH]scc1CBr | -205 | [1,3] shift of a group |
| N=CSSC#CCBr | -18 |  |
| N=C(S)C(=C=S)CBr | -96 |  |
| C1=NS1.SC#CCBr | 197 |  |
| SC1=C(CBr)C2SN12 | 64 |  |